Easiest reactions found, calculated (gas phase, no zero-point energy; reactants and products apart; from a machine-learned potential)

product, reaction energy, barrier (kcal/mol)

CC1C=C=CCS1
C#C/C=C\C.C=S	23 ± 1	36 ± 1  (retro-[4+2] cycloaddition)
C#CC=C.CC=S	21 ± 1	37 ± 1  (retro-[4+2] cycloaddition)
C=CC1=CC(C)S1	-21 ± 1	42 ± 2  ([1,3] shift of a group)
C/C=C/C=C/C=S	-26 ± 1	57 ± 1
C1=C[C@H]2C[C@@H]1CS2	-41 ± 1	90 ± 1

* * *

CPC(C)=C=N.O=C1CC1CF
CP[C@](C)(C#N)[C@@]1(O)C[C@H]1CF	-47 ± 1	15 ± 1  (addition)
CPC(C)C(=N)OC1=C(CF)C1	-6 ± 1	42 ± 1  (addition)

* * *

CO[C@H](Cl)[C@@H](C)N
CO/C=C(/C)N.Cl	18 ± 1	41 ± 1  (loss of hydrogen chloride)
CO[C@@H](N)[C@H](C)Cl	0 ± 1	48 ± 1
CO[C@@H](C)[C@@H](N)Cl	0 ± 1	59 ± 1
C=CC(Cl)OC.N	20 ± 1	74 ± 1  (loss of ammonia)
CC(N)C=O.CCl	10 ± 1	76 ± 1  (loss of chloromethane)
C.COC(Cl)C=N	21 ± 1	87 ± 2  (loss of methane)
CC=N.COCCl	24 ± 1	108 ± 1